[1,3] hydrogen shift: 15 computed examples (gas phase, no zero-point energy; closed-shell steps only; machine-learned potential)

(barrier, reaction energy; eV)
CC(Cl)(CN)C(=S)CC(O)=S → CC(Cl)(CN)C(=S)CC(=O)S: 1.29 ± 0.03, -0.12 ± 0.03
C/C=C/CCC(C)(N)S → C/C=C/CCC(C)([NH3+])[S-]: 1.36 ± 0.03, +0.93 ± 0.03
CCC1CCO/C(=C(/N)S)O1 → CCC1CCO/C(=C(/[NH3+])[S-])O1: 1.46 ± 0.03, +0.87 ± 0.03
C[C@@H](CO[C@H](C)F)OC(=O)S → C[C@@H](CO[C@H](C)F)OC(O)=S: 1.63 ± 0.03, +0.39 ± 0.03
CC1=C=C(C)C2=C(CC2)O1 → C=C1C=C(C)C2=C(CC2)O1: 1.91 ± 0.02, -1.64 ± 0.02
CC1(C)C[B-]2(C(N)=O)[OH+]C21C → CC1(C)C[B-]2(C(=N)O)[OH+]C21C: 1.93 ± 0.03, +0.56 ± 0.03
CC(Cl)(CN)C(=S)CC(O)=S → CC(Cl)(CN)/C(S)=C/C(O)=S: 2.35 ± 0.03, -0.11 ± 0.03
C/C(C=S)=C1\CC(C)N1S → C/C(=C\[S-])[C@H]1C[C@@H](C)[N+]1=S: 2.39 ± 0.09, +1.03 ± 0.09
C=CN(C)C(=O)CC=O → C=CN(C)C(=O)/C=C/O: 2.69 ± 0.03, +0.21 ± 0.03
C/N=C1/CCC=NO1 → CNC1=CCC=NO1: 2.78 ± 0.02, +0.25 ± 0.02
S=CC1=NO[SiH2]CO1 → S=C=C1NO[SiH2]CO1: 2.80 ± 0.02, +0.97 ± 0.02
C=C(N)[Si](C)(CC)C(=C)O → C=C(O)[Si](C)(CC)C(C)=N: 2.85 ± 0.03, -0.15 ± 0.03
CC(=O)P1CCC1 → C=C(O)P1CCC1: 2.95 ± 0.02, +0.48 ± 0.02
CCC(CO)C(=O)CO → CC/C(CO)=C(/O)CO: 3.27 ± 0.02, +0.51 ± 0.02
CSC1=C(C)C(=O)C1 → CSC1=C(C)C(O)=C1: 3.87 ± 0.02, +2.18 ± 0.02